Calculated reactions and barriers (electronic energies, gas phase; reactants and products apart; closed-shell steps only)

C=[C:1]=C(F)[C@@H:2]1C[C@:3]1(CC)[NH2:4]>>C=[CH:1]/C(F)=[CH:2]/C[C:3](CC)=[NH:4]
broken C2–C3, N4–H5; formed C1–H5
energy change -31 ± 1 kcal/mol; activation energy 36 ± 1 kcal/mol

C=[C:1]=C(F)[C@@H:2]1C[C@@:3]1(N)CC>>C=[C:1]1C(F)=[CH:2]C[C:3]1(N)CC
broken C2–C3; formed C1–C3
energy change -41 ± 1 kcal/mol; activation energy 40 ± 1 kcal/mol

C=C=C(F)[C@H]1[C@@](CC)([NH2:2])[CH2:1]1>>C=C=C(F)[C@H]1[C@@](CC)([NH3+:2])[CH-:1]1
broken C1–H3; formed N2–H3
energy change 67 ± 1 kcal/mol; activation energy 70 ± 1 kcal/mol

CC[C@@]1(N)[C@H:3]([C:2](F)=C=[CH2:1])[CH2:4]1>>CCC1(N)[CH:3]=[CH:4]1.F[C:2]#C[CH3:1]
broken C2–C3, C4–H5; formed C1–H5
energy change 63 ± 1 kcal/mol; activation energy 82 ± 1 kcal/mol

C=C=C(F)[C@@H:1]1C[C@:2]1(CC)[NH2:3]>>C=C=C(F)[CH2:1]C[C:2](CC)=[NH:3]
broken C1–C2, N3–H4; formed C1–H4
energy change -13 ± 1 kcal/mol; activation energy 83 ± 1 kcal/mol


CC(C)[CH:3](P)[NH2:4].N(C1=[CH:2]N1)=[O:1]>>CC(C)[C:3](P)=[NH:4].N(=C1\N[CH2:2]1)/[OH:1]
broken C3–H5, N4–H6; formed O1–H6, C2–H5
energy change -53 ± 1 kcal/mol; activation energy 14 ± 2 kcal/mol


C[N:2](N=[CH2:1])[S:3][NH:4]O>>C/[N:2]=N\[CH3:1].O[N:4]=[S:3]
broken N2–S3, N4–H5; formed C1–H5
energy change 22 ± 1 kcal/mol; activation energy 49 ± 1 kcal/mol

CN([N:2]=[CH2:1])[S:3][NH:4][OH:5]>>CN1[N:2]([CH2:1][OH:5])[S:3]1=[NH:4]
broken N4–O5; formed C1–O5, N2–S3
energy change -4 ± 1 kcal/mol; activation energy 54 ± 1 kcal/mol

CN(N=[CH2:1])[S:2][NH:3][OH:4]>>C/[N+](=N\[CH3:1])[S-:2].[NH:3]=[O:4]
broken S2–N3, O4–H5; formed C1–H5
energy change 34 ± 1 kcal/mol; activation energy 63 ± 1 kcal/mol

CN(SN[OH:3])[N:2]=[CH2:1]>>CN1SN[O:3][CH2:1][NH:2]1
broken O3–H4; formed C1–O3, N2–H4
energy change -2 ± 1 kcal/mol; activation energy 66 ± 1 kcal/mol


CO[CH:3]([O:2]C=[CH2:1])[CH2:4]N>>C([CH3:1])=[O:2].CO/[CH:3]=[CH:4]/N
broken O2–C3, C4–H5; formed C1–H5
energy change 11 ± 1 kcal/mol; activation energy 48 ± 1 kcal/mol

COC(C[NH2:3])O[CH:2]=[CH2:1]>>CO[C@@H]1C[NH:3][C@H:2]([CH3:1])O1
broken N3–H4; formed C1–H4, C2–N3
energy change -18 ± 1 kcal/mol; activation energy 58 ± 1 kcal/mol

C=C[O:1][CH:2](OC)[CH2:3]N>>C=C[OH:1].CO/[CH:2]=[CH:3]\N
broken O1–C2, C3–H4; formed O1–H4
energy change 17 ± 1 kcal/mol; activation energy 63 ± 1 kcal/mol

C=CO[CH:1]([CH2:2]N)[O:3]C>>C=CO/[CH:1]=[CH:2]/N.C[OH:3]
broken C1–O3, C2–H4; formed O3–H4
energy change 22 ± 1 kcal/mol; activation energy 73 ± 1 kcal/mol

NC[CH:3]([O:2]C=[CH2:1])[O:4][CH3:5]>>C([CH2:1][CH3:5])=[O:2].NC[CH:3]=[O:4]
broken O2–C3, O4–C5; formed C1–C5
energy change -8 ± 1 kcal/mol; activation energy 79 ± 1 kcal/mol

COC(O[CH:2]=[CH2:1])[CH2:3]N>>CO[C@H]1O[C@@H:2]([CH3:1])[C@@H:3]1N
broken C3–H4; formed C1–H4, C2–C3
energy change -4 ± 1 kcal/mol; activation energy 96 ± 1 kcal/mol